Calculated relative energies of isomers, kcal/mol (electronic energies, gas phase; best shapes found)

| isomer | energy |
|---|---|
| C=C1OC(=O)C(C)(C)C1C | 0.0 |
| C=C1C[C@@H](C)[C@H](C)OC1=O | 4.5 ± 0.4 |
| C=C(C)C(=O)O/C(C)=C/C | 19.3 ± 0.4 |
| C/C=C(\C)OC(O)=C1CC1 | 65.6 ± 0.4 |

| isomer | energy |
|---|---|
| C=C/N=C(/C)C=C=C=N | 0.0 |
| C/C=N/C(C)=C=C=C=N | 5.0 ± 0.6 |
| CC1=NC(C)C(=N)C#C1 | 5.9 ± 0.7 |
| CC1=C=C(C#[NH+])C(C)[N-]1 | 15.4 ± 0.6 |
| CC1=NC(C)N[C]C#C1 | 34.8 ± 0.6 |

| isomer | energy |
|---|---|
| C=NC#C/N=C\C=O | 0.0 |
| C=NC1=C=NC=CO1 | 11.7 ± 0.6 |
| C1=NC2=C3OC1CN23 | 43.3 ± 0.6 |

| isomer | energy |
|---|---|
| CCC1(O)CCCO1 | 0.0 |
| CCC(=O)CCCO | 3.7 ± 0.3 |
| CC/C(O)=C/CCO | 12.7 ± 0.3 |
| C/C=C(\O)CCCO | 13.9 ± 0.3 |
| C/C=C(/O)CCCO | 16.2 ± 0.3 |

| isomer | energy |
|---|---|
| C/C=N\C(F)C(=O)CN | 0.0 |
| C/C=N\C(F)=C(/O)CN | 5.7 ± 0.6 |
| C=C/N=C(/F)C(O)CN | 6.6 ± 0.6 |
| NC/C=C(F)\N=C/CO | 11.9 ± 0.6 |

| isomer | energy |
|---|---|
| C[C@@H]1CC(=S)[C@H]2C(C)(C)[C@@]12F | 0.0 |
| CC(C)=C(F)C(C)CC=C=S | 13.6 ± 0.8 |
| CC(C)=C(F)C(C)C=C=CS | 26.7 ± 0.8 |
| CC(C)=C(F)C(C)CC1=CS1 | 39.7 ± 0.8 |

| isomer | energy |
|---|---|
| CC1=CCC(C)OC=C1 | 0.0 |
| C=C1OCC=C(C)C1C | 4.7 ± 0.4 |
| CC1=CCO[C@@]2(C)C[C@@H]12 | 12.6 ± 0.4 |
| C=C1CC1/C(C)=C\CO | 38.2 ± 0.4 |

| isomer | energy |
|---|---|
| C=C([O-])CC(O)(CCOC)OC | 0.0 |
| COCCC([O-])(CC(C)=O)OC | 0.9 ± 0.5 |
| COCCC(O)(/C=C(\C)[O-])OC | 9.5 ± 0.5 |
| COC[CH-]C(O)(CC(C)=O)OC | 31.8 ± 0.5 |

| isomer | energy |
|---|---|
| NN(S)S/N=C(\O)CO | 0.0 |
| N/N=S(S)/N=C(\O)CO | 2.0 ± 0.6 |
| [NH3+]N([S-])S/N=C(\O)CO | 21.8 ± 0.6 |

| isomer | energy |
|---|---|
| C=C(C(=O)Cl)C(C)(C)C | 0.0 |
| CC(C)(C)/C(Cl)=C/C=O | 7.1 ± 0.6 |
| CC(C)(C)C1(Cl)CC1=O | 30.9 ± 0.6 |